Computed activation energies (gas phase, electronic energies; relative to separate molecules; from a machine-learned potential, ±1 kcal/mol)

reactant: O=C1C=CC(=O)C(C(F)F)=C1.O=CO
product: O=COC1CC(=O)C=C(C(F)F)C1=O
barrier: 38.4 kcal/mol

reactant: O=C1C=CC(=O)C(C(F)F)=C1.O=CO
product: O=CO[C@H]1C(=O)C=CC(=O)[C@@H]1C(F)F
barrier: 39.7 kcal/mol

reactant: O=C1C=CC(=O)C(C(F)F)=C1.O=CO
product: O=COC1(C(F)F)CC(=O)C=CC1=O
barrier: 42.2 kcal/mol